Isomers by computed energy, eV (gas phase, electronic energies; best shapes found; machine-learned potential, ±0.02 eV)

O=CNC(F)C(=O)O  0.00
O=C1O[C@H](O)N[C@@H]1F  0.45
NC(F)C(=O)OC=O  0.62